Easiest reactions found, calculated (electronic energies, gas phase; products apart; machine-learned potential, ±0.014 eV)

reaction, barrier, reaction energy (eV)
C=C(O)CC(O)=C=O -> O=C1C[C@]2(O)C[C@]12O | 0.84 | 0.13
C=C(O)CC(O)=C=O -> CC1(O)CC(=O)C1=O | 1.44 | -0.67
C=C(O)CC(O)=C=O -> C=C(O)C=O.C=C=O | 1.90 | -0.04
C=C(O)CC(O)=C=O -> O=C1CC(=O)C(O)C1 | 2.03 | -1.70